[1,3] hydrogen shift, calculated barrier and reaction energy (gas phase, electronic energies; closed-shell steps only; from a machine-learned potential)

(barrier, reaction energy; kJ/mol)
- CNCOO/N=C(/N)C(=O)O → CNCOONC(=N)C(=O)O: 210 ± 3, +1 ± 3
- CC1=C[C@H]2CO[Si@H](N2)C1=O → CC1=CC2CO[Si](=C1O)N2: 261 ± 3, +182 ± 3
- C[Si](C)(C)CS(C)(=O)=O → C=S(=O)(O)C[Si](C)(C)C: 264 ± 3, +199 ± 3
- C=C(CSP)/C(N)=C/CF → C=C(CSP)C(=N)CCF: 285 ± 3, -3 ± 3
- CC12C=C(N)N(COC1)C2 → CC12COCN(C1)C(=N)C2: 291 ± 3, -20 ± 3
- CC(=O)C1=C(F)CC1 → C=C(O)C1=C(F)CC1: 291 ± 2, +46 ± 2
- O=CCC(O)c1ccco1 → O/C=C/C(O)c1ccco1: 293 ± 2, +41 ± 2
- CC(C)(C)C(O)CC=O → CC(C)(C)C(O)/C=C/O: 300 ± 2, +39 ± 2
- CCC1=N[C@H](O)[C@H](N)[C@H]1C → C/C=C1/N[C@H](O)[C@H](N)[C@H]1C: 307 ± 3, +20 ± 3
- COC(=O)C(C)=C=C(N)CO → COC(=O)/C(C)=[C-]\C([NH3+])=C\O: 329 ± 3, +229 ± 3